Computed reactions and their energies (gas phase, no zero-point energy; relative to separate molecules; products apart, ions in contact; closed-shell steps only; from a machine-learned potential)

Start: F[C@]12CSCS[C@@H]1C2
* FC1=CCSCSC1, energy change -25.7 ± 0.6 kcal/mol
* FC1C=CSCSC1, energy change -26.2 ± 0.6 kcal/mol
* FC1=CSCSCC1, energy change -27.1 ± 0.6 kcal/mol
* C1=C2CC2SCS1.F, energy change 7.5 ± 0.6 kcal/mol
* C1=C2CSCSC12.F, energy change 17.9 ± 0.6 kcal/mol


Start: C1=C(C2=CN2)C1.CC1(CN)NS1
* C/C(=C\N)N[S-].C1=C(C2=[NH+]C2)C1, energy change 8.7 ± 2.2 kcal/mol


Start: CC1CSC(CC=O)=CO1
* C=CCSC(C=O)CC=O, energy change 9.8 ± 0.7 kcal/mol
* CC1CSC(/C=C/O)=CO1, energy change 4.7 ± 0.7 kcal/mol
* C=CCS/C(=C\O)CC=O, energy change 12.4 ± 0.7 kcal/mol
* C[C@H]1CS[C@@H]2C=CO[C@@H]2O1, energy change -1.0 ± 0.7 kcal/mol
* C/C=C/SC(C=O)CC=O, energy change 6.0 ± 0.7 kcal/mol
* C/C=C\SC(C=O)CC=O, energy change 7.6 ± 0.7 kcal/mol
* C=C(C)O/C=C(\S)CC=O, energy change 18.5 ± 0.7 kcal/mol
* C=C(C)OCC(=S)CC=O, energy change 19.1 ± 0.7 kcal/mol
* C[C@]12CS[C@@]1(CC=O)CO2, energy change 18.9 ± 0.7 kcal/mol


Start: O=C(Br)P1CN1.S=C/C(Br)=C\Cl
* Cl[C@H]1O[C@](Br)(P2CN2)SC=C1Br, energy change -14.9 ± 0.8 kcal/mol
* Cl[C@H]1C(Br)=CSO[C@]1(Br)P1CN1, energy change -5.8 ± 0.8 kcal/mol


Start: BO/N=C\C(=O)C=C
* C=CC1(O)BON=C1, energy change -11.3 ± 0.6 kcal/mol


Start: NCC(F)C(=S)CO
* C=N.OC/C(S)=C\F, energy change 29.1 ± 0.6 kcal/mol
* [NH3+]C/C(F)=C(/[S-])CO, energy change 30.7 ± 0.6 kcal/mol
* NCC(F)/C(S)=C\O, energy change -2.7 ± 0.6 kcal/mol
* F.N/C=C/C(=S)CO, energy change -0.9 ± 0.6 kcal/mol
* NC/C(F)=C(\S)CO, energy change 3.0 ± 0.6 kcal/mol
* C=O.NCC(F)C=S, energy change 24.4 ± 0.6 kcal/mol


Start: CC1CCCC=C1CN
* C=N.CC1C=CCCC1, energy change 23.6 ± 0.6 kcal/mol


Start: C=NCONC.COC1=C(C)N1
* C=C1NC1(CNCONC)OC, energy change -50.4 ± 0.8 kcal/mol